Loss of ketene, calculated (gas phase, no zero-point energy; products apart; closed-shell steps only)

reaction energy in kcal/mol
C#COC(O)(F)N=C | C=C=O.C=NC(=O)F | -29.2 ± 0.6
C=C(O)OC1=CC1 | C=C=O.O=C1CC1 | -13.9 ± 0.3
C=C(O)N=C=N | C=C=O.N#CN | 9.2 ± 0.4
C=C(O)OC1=CC1 | C=C=O.OC1=CC1 | 8.4 ± 0.3
C=C(O)N=C=N | C=C=O.N=C=N | 12.7 ± 0.4
C=C(C)[SiH2]SCC=O | C=C(C)[SiH2]S.C=C=O | 18.3 ± 0.6
CCC(C)(C(C)=O)C(C)C | C=C=O.CCC(C)C(C)C | 28.0 ± 0.4
C=C(C)NCC(C)C(C)=O | C=C(C)NCCC.C=C=O | 30.4 ± 0.7